Addition, calculated (gas phase, electronic energies; relative to separate molecules; closed-shell steps only)

barrier, reaction energy in kcal/mol
CC#COCC.FC(F)C1=CN1>>C=C=C(OCC)[C@@H]1N[C@H]1C(F)F  14.0 ± 0.9  -79.1 ± 0.8
CN=C=CC=O.O/C=C1/NC1O>>C/N=C(/CC=O)N1/C(=C/O)C1O  42.0 ± 0.9  -25.1 ± 0.8
C=NN(O)CC.CC(=N)C(=S)S>>CCN(O)/N=C/S/C(S)=C(\C)N  67.5 ± 0.8  -17.2 ± 0.8
N#CC1CCS1.NC1CC=NC1>>N=C([C@@H]1C[C@@H](N)C=N1)[C@@H]1CCS1  37.0 ± 0.8  -11.1 ± 0.8
O=C1OC(=S)S1.OSC1=CC1>>O=C1O[C@@H](S[C@H]2C=C2SO)S1  20.7 ± 0.8  -16.2 ± 0.8
C=CC(=O)C#N.CBC=C(O)O>>CBC(CCC(=O)C#N)C(=O)O  19.7 ± 0.9  -31.3 ± 0.8
C=CC(=O)CBr.O=C1[C@@H]2[C@H](F)[C@H]12>>O=C1[C@@H]2[C@H]1[C@@]2(F)C/C=C(\O)CBr  46.8 ± 0.8  -20.8 ± 0.8
C/N=C1/CC1S.Cc1ncoc1C>>C=C1N=CO[C@@]1(C)[C@@]1(NC)C[C@@H]1S  37.8 ± 0.9  -16.5 ± 0.9
C/N=C1/CC1=S.SSCCl>>C/N=C1/CC1SS(=S)CCl  4.7 ± 0.7  -18.2 ± 0.7
O=CC1(Cl)CO1.OC/C=C/CS>>O[C@@H](OC/C=C/CS)[C@]1(Cl)CO1  31.0 ± 0.8  -16.4 ± 0.8
Cc1ccoc1O.N=CCC1CO1>>C[C@@]1(NCC[C@H]2CO2)C=COC1=O  36.9 ± 0.9  -21.2 ± 0.9
C=CN(C)PC.S=C1C[C-]2[S+]3OC123>>C=CN(C)P(C)C12C[C-](S)C13O[S+]32  40.8 ± 2.2  -33.6 ± 0.9
C=NC(=O)O.CN/N=C/CF>>CN(CNC(=O)O)/N=C/CF  22.0 ± 0.8  -32.2 ± 0.8
CC1(F)C=C1N.Cl/C=C1\CN1>>C[C@@]1(F)C[C@]1(N)[C@H](Cl)C1=NC1  17.0 ± 0.8  -44.1 ± 0.8
C=CC(=O)C#N.CBC=C(O)O>>C/C=C(\C#N)OB(C)C=C(O)O  46.1 ± 0.8  -57.8 ± 0.8
C1CONSC1.C=C1[C@@H](C)[C@@H]1N>>C[C@H]1[C@H](N)[C@H]1C[C@@H]1CCSNO1  89.0 ± 0.8  -35.5 ± 0.8
CO[SiH2]N.O/C=C1\CO1>>CO[Si@@H](N)[C@H](O)[C@H]1CO1  49.0 ± 0.7  -42.4 ± 0.7
C#CC(O)O.CC1(CO)BC1>>C=C(C(O)O)[C@@H]1B[C@@]1(C)CO  71.2 ± 0.8  -41.1 ± 0.8
CP(Br)C=C=O.O=C(F)C1NO1>>CP(Br)/C=C(\O)N1OC1C(=O)F  33.8 ± 0.8  -8.8 ± 0.8
CC(Cl)/C=C/O.N#CSCC=S>>C/C(Cl)=C/C(O)C(=N)SCC=S  38.9 ± 0.9  -12.4 ± 0.8
C=CC(=C)NO.S=C1NCCS1>>C=C=C(CSC1NCCS1)NO  55.7 ± 0.8  +18.1 ± 0.8
C=NNSC.NCN/N=C\Cl>>CSNNCNCN/N=C\Cl  50.1 ± 0.8  -7.7 ± 0.8
CN1N=C1CF.N=C1CC=CP1>>CN1[C@@H](CF)N1[C@@H]1C=PC(=N)C1  18.7 ± 0.8  -34.2 ± 0.8
C=C(N)SCF.N=C(F)C=O>>C=C(NC(O)C(=N)F)SCF  33.2 ± 0.8  -15.3 ± 0.8
C1=C(N2CN2)C1.C=C1COC1Cl>>ClC1OC=C1CC1(N2CN2)CC1  26.4 ± 0.8  -52.4 ± 0.8